Addition: 15 computed examples (gas phase, electronic energies; relative to separate molecules; closed-shell steps only)

barrier, reaction energy in kcal/mol
- C=CCCC=N.O=CO → N=CC/C=C/CC(O)O: 40.0 ± 0.6, -4.0 ± 0.6
- C=COC.N=CCC1CC1 → COCC/N=C/CC1CC1: 84.1 ± 0.7, -15.3 ± 0.7
- N=CCB(O)O.O=[O+][O-] → N=CC(OOO)B(O)O: 25.1 ± 2.1, -37.1 ± 0.6
- C#CC1(C)NS1.CN1CC(=S)O1 → C#C[C@]1(C)SN1[C@@]1(S)CN(C)O1: 25.6 ± 0.8, -6.0 ± 0.8
- CC(=O)O.COCCC=N → COCC/C=N/C(C)(O)O: 42.2 ± 0.7, +1.9 ± 0.7
- C#N.CC(=N)Cl → C/C(Cl)=N/C=N: 55.5 ± 0.4, -7.7 ± 0.4
- C=[O+][O-].N=CCS → OOC/N=C\CS: 20.1 ± 0.5, -47.4 ± 0.5
- C=COC.CC(=N)[SiH3] → COCCNC(C)=[SiH2]: 53.1 ± 0.6, +3.4 ± 0.6
- CCO.CSC(C)=N → CCOC(C)(N)SC: 39.8 ± 0.6, -9.4 ± 0.6
- C=CN(C)C.N=CCOC(F)(F)F → CC(/N=C/COC(F)(F)F)N(C)C: 46.3 ± 0.9, -19.4 ± 0.9
- CC(=N)CC#N.c1cc[nH]c1 → C/C(=C\C#N)NC1CC=CN1: 41.6 ± 0.8, -1.9 ± 0.8
- C=CC(=C)OC.N=CCF → C=C(CCN/C=C\F)OC: 42.2 ± 0.7, -15.3 ± 0.7
- C=CC(=C)OC.CC(=N)[SiH3] → CO/C(C)=C/C[SiH2]C(C)=N: 35.9 ± 0.7, -30.8 ± 0.7
- CC(=N)c1cccs1.N → CC(N)(N)c1cccs1: 48.5 ± 0.6, -8.4 ± 0.6
- N=CCCF.c1ccncc1 → FCC/C=N\C1CC=CC=N1: 62.5 ± 0.8, +13.6 ± 0.8